Calculated relative energies of isomers, kJ/mol (gas phase, no zero-point energy; best shapes found; ±3 kJ/mol)

| isomer | energy |
|---|---|
| C=C(Cl)C(C)(F)C(=O)SCC | 0 |
| C=C(C)C(F)(Cl)C(=O)SCC | 10 |
| C=C1C[C@@](O)(SCC)[C@]1(F)Cl | 103 |

| isomer | energy |
|---|---|
| C=C1S[C@@H](F)C[C@@]1(F)Cl | 0 |
| C=CC(F)(Cl)CC(F)=S | 57 |
| CC(=S)C(F)(Cl)/C=C/F | 80 |
| C=C(F)C(F)(Cl)CC=S | 86 |
| C=C(S)C(F)(Cl)/C=C/F | 96 |
| CC1=[S+][C-](F)CC1(F)Cl | 168 |

| isomer | energy |
|---|---|
| CB1SC(N)CS/C1=N/O | 0 |
| CB1S[C@@H](N)CS[C@H]1N=O | 66 |
| CB(S)C(N=O)SCC=N | 124 |
| C=C(N)SB(C)C(S)N=O | 138 |

| isomer | energy |
|---|---|
| CC1=C(S)C(=O)C(=N)C1 | 0 |
| C=C(C)C(=S)OC=C=N | 210 |
| C=C(C)C1(S)OC1=C=N | 331 |

| isomer | energy |
|---|---|
| CSCSSC(C)SC | 0 |
| CSSCSC(C)SC | 3 |
| CSCSC(C)SSC | 5 |

| isomer | energy |
|---|---|
| CC1CCOCN1CO | 0 |
| OCN1CCCCOC1 | 12 |
| CCN(CO)CCC=O | 20 |
| C=COCN(CC)CO | 65 |